Easiest reactions found, calculated (electronic energies, gas phase; relative to separate molecules; machine-learned potential, ±0.7 kcal/mol)

reaction, barrier, reaction energy (kcal/mol)
CS.c1c[nH]c(C2CC2)c1>>CSC1CC=C(C2CC2)N1,43.3,-1.0
CS.c1c[nH]c(C2CC2)c1>>SC[C@H]1C=C[C@H](C2CC2)N1,65.1,2.9